CC(=O)c1ccc[nH]1 with 10 partners: lowest calculated barriers found (gas phase, electronic energies; relative to separate molecules; ±0.7 kcal/mol)

acetic acid: CC(=O)OC(C)(O)c1ccc[nH]1, barrier 13 kcal/mol, ΔE -2 kcal/mol
phosphaethene: CC(=O)[C@]12C=C[C@H](CP1)N2, barrier 14 kcal/mol, ΔE -5 kcal/mol
formonitrile oxide: CC(=O)[C@]12NC=C[C@H]1C=NO2, barrier 20 kcal/mol, ΔE -20 kcal/mol
hydrogen chloride: C/C(O)=C1\NC=CC1Cl, barrier 23 kcal/mol, ΔE 20 kcal/mol
diazomethane: CC1(c2ccc[nH]2)CN=NO1, barrier 24 kcal/mol, ΔE -2 kcal/mol
hydrogen fluoride: CC(O)(F)c1ccc[nH]1, barrier 31 kcal/mol, ΔE -2 kcal/mol
hydroxylamine: CC(O)(NO)c1ccc[nH]1, barrier 35 kcal/mol, ΔE -6 kcal/mol
nitric acid: CC(=O)C1=C[C@H]2ON(O)O[C@H]2N1, barrier 39 kcal/mol, ΔE 15 kcal/mol
hydrogen cyanide: CC(=O)[C@]12C=C[C@H](C=N1)N2, barrier 40 kcal/mol, ΔE 31 kcal/mol
hydrogen sulfide: CC(=O)[C@H]1C=C[C@H](S)N1, barrier 45 kcal/mol, ΔE 13 kcal/mol